Computed reactions and barriers (gas phase, electronic energies; products apart; from a machine-learned potential, ±0.6 kcal/mol)

CC[C@H:1](N=C=N)[C@@H:2](N)[F:3] → CC/[C:1](N=C=N)=[CH:2]/N.[FH:3] (loss of hydrogen fluoride): broken C1–H4, C2–F3; formed F3–H4; barrier 45 kcal/mol   reaction energy +13 kcal/mol

CC[C@H](N=C=N)[C@@H:1]([NH2:2])[F:3] → CCC(N=C=N)[CH:1]=[NH:2].[FH:3] (loss of hydrogen fluoride): broken C1–F3, N2–H4; formed F3–H4; barrier 45 kcal/mol   reaction energy +19 kcal/mol

C[CH2:1][C@@H:2]([C@@H](N)F)[N:3]=C=[NH:4] → C(#[N:3])[NH2:4].C/[CH:1]=[CH:2]\C(N)F (fragmentation): broken C1–H5, C2–N3; formed N4–H5; barrier 54 kcal/mol   reaction energy +18 kcal/mol

CC[C@H:1]([N:2]=C=[NH:3])[C@@H:4](N)F → C(#[N:2])[NH2:3].CC/[CH:1]=[C:4](/N)F (fragmentation): broken C1–N2, C4–H5; formed N3–H5; barrier 58 kcal/mol   reaction energy +18 kcal/mol

CC[C@@H]([C@@H](N)F)[N:1]=C=[NH:2] → CC[C@@H]([C@@H](N)F)[NH:1]C#[N:2] (rearrangement): broken N2–H3; formed N1–H3; barrier 85 kcal/mol   reaction energy -3 kcal/mol

---

C/C(=N/[NH2:1])[O:2][NH:3]C(C)C → C/C(=N/[NH2+:1][NH:3]C(C)C)[O-:2] ([1,4] shift of a group): broken O2–N3; formed N1–N3; barrier 19 kcal/mol   reaction energy -19 kcal/mol